Loss of water, calculated barrier and reaction energy (gas phase, electronic energies; products apart, ions in contact; closed-shell steps only; machine-learned potential, ±0.6 kcal/mol)

barrier, reaction energy in kcal/mol
C/C(=C\C=[OH+])CCO | C=C/C(C)=C/C=[OH+].O | 39 | -7
N[C@@H](O)[C@]1(N)C[C@@H](F)OC1=O | N=C[C@]1(N)C[C@@H](F)OC1=O.O | 64 | 18
C/C=C(\O)C(N)O | C/C=C(\O)C=N.O | 53 | 13
C/C=C(/C)[C@@H](O)[C@H](C)O | C/C=C(C)\C(O)=C\C.O | 74 | 9
C[C@@]1(O)C[Si@H]1N | C=C1C[SiH]1N.O | 72 | 17
C/N=C(/CN)CO | C=NC(=C)CN.O | 73 | 11
N=C=C1N=CCCC1O | N#CC1=CCCC=N1.O | 47 | -12
CC(N(C)O)C(C)(C)C(N)=O | C=NC(C)C(C)(C)C(N)=O.O | 61 | -25
C[SiH2]C(O)=S | C[SiH]=C=S.O | 83 | 46
C[C@@H]1C(=O)[C@@]1(C)[C@](N)(O)CO | C[C@@H]1C(=O)[C@@]1(C)[C@@]1(N)CO1.O | 47 | 27
CCC(=S)/C(=C/N)C(=O)O | CCC(=S)C(=C=O)C=N.O | 37 | 38
BN/C(O)=C(/N)F | BN=C=C(N)F.O | 75 | 39
C=CO/C=C(\Cl)C(C)O | C=CO/C=C(\Cl)C=C.O | 75 | 11
C[C@@H]([C@H](N)O)[C@H](N)CO | C/C(=C\N)C(N)CO.O | 60 | 14